[1,3] hydrogen shift, calculated barrier and reaction energy (gas phase, no zero-point energy; closed-shell steps only; ±0.6 kcal/mol)

barrier, reaction energy in kcal/mol
C[C@H]1N=C=C(O)[C@@H](NP)[C@H]1O → C[C@H]1N=CC(=O)[C@@H](NP)[C@H]1O: 26, -54
N/C(O)=C/C(=S)NO → N/C(O)=C/C(S)=N\O: 37, 13
CCCC(C)C#CNCS → CCCC(C)C#C[NH2+]C[S-]: 39, 32
C=C(C)CNC(=C)O → C=C(C)CNC(C)=O: 42, -25
NCC(=S)CSC(N)P → N/C=C(/S)CSC(N)P: 59, -2
NCC(=O)C(O)C=O → NCC(=O)/C(O)=C\O: 63, -2
C/C=C(\N)O[C@H](C)[Si@H](C)N → CCC(=N)O[C@H](C)[Si@H](C)N: 64, -14
CS(=O)(=O)C#[N+]CO → C=S(=O)(O)C#[N+]CO: 66, 35
CCC1=CN(N)C(=O)C1 → CCC1=[C-]N([NH3+])C(=O)C1: 76, 72
O=C1SNNC1F → OC1=C(F)NNS1: 80, 26